Calculated relative energies of isomers, kJ/mol (gas phase, electronic energies; best shapes found; machine-learned potential)

CC(=O)C(C)CO  0
CC(CO)CC=O  31 ± 1
C[C@@H]1COC[C@H]1O  41 ± 1
C/C(=C/CO)CO  82 ± 1
OC[C@H]1C[C@@H]1CO  112 ± 1
C[C@H](CO)[C@H]1CO1  121 ± 1

COC(=O)[C@H]1CO[C@](C)(O)C1  0
COC(=O)C(O)CCC(C)=O  10 ± 2
COC(=O)C(CO)CC(C)=O  19 ± 2
CO[C@]1(O)OC(C)=C[C@H]1CO  91 ± 2
CO[C@]1(O)OC[C@@H]1CC(C)=O  116 ± 2

C=CC(CO)CS(C)(=O)=O  0
C[C@H]1[C@@H](CO)[C@@H]1S(C)(=O)=O  18 ± 3
C=S1(=O)CC(CO)C(C)O1  146 ± 3
C=S1(=O)CC(CO)CCO1  147 ± 3
CC1OS(C)(=O)=CC1CO  147 ± 3
CS1(=O)(O)C=CC(CO)C1  213 ± 3

CC(CO)c1ccco1  0
C/C(CO)=C1/C=CCO1  60 ± 2
C[C@H]1CO[C@]12C=CCO2  89 ± 2
CC(C=C=CC=O)CO  128 ± 2
C[C@H]1CO[C@H]2C=CO[C@H]12  131 ± 2
CC(=C=C/C=C\O)CO  152 ± 2

CN(C=O)CC([SiH3])CO  0
C/C(O)=N\CC([SiH3])CO  4 ± 3
O=CCNCC([SiH3])CO  63 ± 3
OC[C@H]([SiH3])CN1C[C@@H]1O  127 ± 3
[CH2-]/[N+](=C\O)CC([SiH3])CO  231 ± 3

C=CC#CC(=O)SC(=C)C=C  0
C=CC(=S)CC(=C=C=O)C=C  6 ± 3
C=C=CCOC(=S)C#CC=C  101 ± 3